Lowest calculated barriers found (gas phase, electronic energies; relative to separate molecules)

Start: CC[C@@H]1O[C@H]1N

| product | barrier (kJ/mol) | reaction energy (kJ/mol) | kind |
|---|---|---|---|
| CCC(O)C=N | 147 ± 2 | -52 ± 2 |  |
| CCCC(N)=O | 275 ± 9 | -158 ± 2 |  |

Start: CC1C=C(Cl)N1.N=C=C(O)CS

| product | barrier (kJ/mol) | reaction energy (kJ/mol) | kind |
|---|---|---|---|
| C[C@@H]1N=C(Cl)[C@@H]1[C@@](O)(C=N)CS | 147 ± 4 | -206 ± 4 | addition |
| CC1=CC(Cl)(N/C=C(/O)CS)N1 | 148 ± 4 | -145 ± 4 | addition |